Isomers by computed energy, eV (gas phase, no zero-point energy; best shapes found; ±0.03 eV)

C=C1CC([SiH3])SC(=S)N1  0.00
C[C@H]1C[C@@H]2[SiH2]SC(=N1)S2  0.16
CC1=NC(=S)SC([SiH3])C1  0.23
CC(CC([SiH3])=S)N=C=S  0.58
C=C(CC([SiH3])S)N=C=S  0.68
CC(/C=C/[SiH3])=N/C(=S)S  0.86
C[C@]12C[C@@H]([SiH3])SC(=N1)S2  2.46

C=C1SCOC1Br  0.00
Br[C@]12C[C@H]1OCS2  0.74
[CH2-]/[S+]=C(\Br)CC=O  1.61
OCSC1(Br)C=C1  1.89
SCOC1C=C1Br  2.25

CC(CN)C1=C(Cl)NC(=N)C1  0.00
CC(CN)/C(CC#N)=C(/N)Cl  0.15
C[C@H](CN)[C@]1(C(=N)Cl)CC1=N  1.62